Loss of hydrogen chloride: 6 computed examples (gas phase, electronic energies; products apart; closed-shell steps only; ±0.6 kcal/mol)

(reaction energy; kcal/mol)
CC1OON(Cl)/C(=N\N)N1O | CC(=O)N(O)/C(N=O)=N/N.Cl | -68.7
CC[C@H]1C[C@@H](C)[C@@](Cl)(Br)O1 | CCC1CC(C)=C(Br)O1.Cl | 18.1
BC1=COC(C)(Cl)ON1 | BC1=COC(=C)ON1.Cl | 38.6
C/C(B[SiH3])=C(/O)Cl | CC(B[SiH3])=C=O.Cl | 0.9
O=CNC(S)CCl | Cl.O=C/N=C/CS | 24.6
ClP1CCCOC1 | C1=PCOCC1.Cl | 38.7